Calculated reactions and barriers (gas phase, no zero-point energy; reactants and products apart; closed-shell steps only; machine-learned potential)

COC(=[O:1])[O:2][OH:3].CSS/[CH:5]=[CH:4]\C>>COC([OH:1])=[O:2].CSS[C@@H:5]1[O:3][C@@H:4]1C
broken O2-O3, O3-H6; formed O1-H6, O3-C4, O3-C5
barrier 72 ± 4 kJ/mol, reaction energy -219 ± 4 kJ/mol

COC(=O)O[OH:1].CSS/[CH:3]=[CH:2]\C>>COC(=O)O[O:1][CH:2](C)[CH2:3]SSC
broken O1-H4; formed O1-C2, H4-C3
barrier 177 ± 4 kJ/mol, reaction energy -75 ± 4 kJ/mol

CCCC[C:1]1(NC)[CH2:2][S:3][CH2:4]1>>CCCC[C:1](NC)=[CH2:4].[CH2:2]=[S:3]
broken C1-C2, S3-C4
barrier 256 ± 9 kJ/mol, reaction energy 101 ± 3 kJ/mol

CCC[CH2:1][C:2]1([NH:3]C)CSC1>>CCC[CH3:1].C[N:3]=[C:2]1CSC1
broken C1-C2, N3-H4; formed C1-H4
barrier 427 ± 3 kJ/mol, reaction energy 64 ± 3 kJ/mol

CC/C(=N/[CH2:2]C)C(CF)=[CH2:1]>>CCC(/N=[CH:2]/C)=C(\CF)[CH3:1]
broken C2-H3; formed C1-H3
barrier 143 ± 3 kJ/mol, reaction energy -20 ± 3 kJ/mol

CC/[C:3](=N/[CH2:4]C)[C:2](CF)=[CH2:1]>>CC[C@@:3]1(/N=[CH:4]/C)[CH2:1][C@H:2]1CF
broken C4-H5; formed C1-C3, C2-H5
barrier 246 ± 9 kJ/mol, reaction energy 20 ± 3 kJ/mol

C=C(CF)/C([CH2:1]C)=[N:2]\CC>>C=C(CF)/C(=[CH:1]\C)[NH:2]CC
broken C1-H3; formed N2-H3
barrier 267 ± 3 kJ/mol, reaction energy 6 ± 3 kJ/mol

CC/C(=N/[CH2:2][CH3:3])C(CF)=[CH2:1]>>CC/C(N=[CH2:2])=C(\CF)[CH2:1][CH3:3]
broken C2-C3; formed C1-C3
barrier 282 ± 3 kJ/mol, reaction energy 8 ± 3 kJ/mol